Calculated reactions, lowest barriers found (gas phase, electronic energies; reactants and products apart; closed-shell steps only)

reaction, reaction energy, barrier (kJ/mol)
C=C/C(=C\O)N=N>>C/C=C(\C=O)N=N,-35 ± 2,96 ± 2
C=C/C(=C\O)N=N>>CC=C=CO.N#N,-158 ± 2,96 ± 2
C=C/C(=C\O)N=N>>N=NC1=CCC1O,45 ± 2,214 ± 2
C=C/C(=C\O)N=N>>N=[N+]1CC/C1=C\[O-],26 ± 2,239 ± 9
CN=C=C=C1OC1(Br)C1=CN1>>CN=C=C=C([O-])/C(Br)=C1C=[NH+]/1,-32 ± 9,46 ± 3
CN=C=C=C1OC1(Br)C1=CN1>>Br.CN=C=C=C1O/C1=C1C=N\1,29 ± 3,129 ± 3
CC1C=CNO1.CCN1SC1C>>C[C@H]1O[NH2+][CH-][C@@H]1[C@@H](C)N1S[C@H]1C,167 ± 4,335 ± 4